[R]C=CC1CC1Br: computed barriers against R (gas phase, electronic energies; closed-shell steps only; lowest routes found; machine-learned potential)

R = 2-oxopropyl: CC(=O)C/C=C/[C@@H]1C[C@H]1Br → C=C(Br)/C=C\CCC(C)=O

| R | barrier (kJ/mol) | reaction energy (kJ/mol) |
|---|---|---|
| 2-oxopropyl | 250 ± 9 | -35 ± 3 |
| dihydroxyboryl | 245 ± 9 | -27 ± 3 |
| H | 256 ± 9 | -38 ± 2 |
| isopropenyl | 235 ± 9 | -18 ± 3 |
| chloromethyl | 249 ± 9 | -30 ± 2 |